Computed reactions, easiest found (electronic energies, gas phase; relative to separate molecules; machine-learned potential, ±0.8 kcal/mol)

# FCc1ccco1.c1cc[nH]c1

| product | reaction energy (kcal/mol) | barrier (kcal/mol) | kind |
|---|---|---|---|
| FC[C@]12OC=C[C@H]1[C@@H]1C=C[C@H]2N1 | 8.7 | 32.5 | [4+2] cycloaddition |
| FC[C@H]1OC=C[C@@H]1[C@H]1C=CN=C1 | 11.0 | 53.4 | addition |
| FCC1=C[C@H]([C@H]2C=CN=C2)CO1 | 10.8 | 53.4 | addition |
| FC[C@]1([C@@H]2C=CN=C2)CC=CO1 | 8.2 | 56.5 | addition |
| FC[C@]1([C@H]2C=CN=C2)CC=CO1 | 8.2 | 57.8 | addition |

# Cc1ccco1.c1cc[nH]c1

| product | reaction energy (kcal/mol) | barrier (kcal/mol) | kind |
|---|---|---|---|
| C[C@]12C=C[C@H](O1)[C@@H]1NC=C[C@@H]12 | 9.9 | 36.0 | [4+2] cycloaddition |
| C[C@H]1OC=C[C@@H]1[C@@H]1C=CN=C1 | 11.6 | 53.0 | addition |
| C[C@]1([C@@H]2C=CN=C2)CC=CO1 | 9.4 | 53.2 | addition |